Partners for O=C(Cl)CCF: lowest computed barriers found (electronic energies, gas phase; reactants and products apart; closed-shell steps only; ±0.7 kcal/mol)

| partner | products | barrier (kcal/mol) | reaction energy (kcal/mol) |
|---|---|---|---|
| nitrone | CN(CCl)OC(=O)CCF | 9 | -25 |
| acetic acid | CC(=O)OC(O)(Cl)CCF | 13 | -3 |
| methanol | COC(=O)CCF.Cl | 15 | -14 |
| formonitrile oxide | FCCC1(Cl)OC=NO1 | 19 | -30 |
| phenol | Cl.O=C(CCF)Oc1ccccc1 | 21 | -7 |
| phosphine | O=C(CCF)[PH3]Cl | 22 | +10 |
| vinyl alcohol | O=CCC(O)(Cl)CCF | 22 | -17 |
| boron trifluoride | FB(F)Cl.O=C(F)CCF | 25 | +12 |
| hydrogen fluoride | Cl.O=C(F)CCF | 26 | -3 |
| isoprene | CC1=CCOC(Cl)(CCF)C1 | 28 | -19 |
| pyrrole | Cl.O=C(CCF)n1cccc1 | 29 | -6 |
| furan | FCC[C@@]1(Cl)O[C@H]2C=C[C@@H]1O2 | 30 | +11 |
| dimethylamine | CN(C)C(O)(Cl)CCF | 30 | -13 |
| aniline | N=C1C=CC=C[C@@H]1[C@](O)(Cl)CCF | 30 | +17 |
| methyl vinyl ether | COC(C)O/C(Cl)=C\CF | 32 | -1 |
| silane | O=CCCF.[SiH3]Cl | 37 | -25 |
| cyclopentadiene | FC/C=C(/Cl)OC1C=CCC1 | 37 | +6 |
| pyridine | FCC[C@@]1(Cl)O[C@H]2C=C[C@@H]1C=N2 | 41 | +20 |
| trimethylamine | CCl.CN(C)C(=O)CCF | 57 | -13 |